Calculated relative energies of isomers, kJ/mol (gas phase, no zero-point energy; best shapes found; from a machine-learned potential, ±2 kJ/mol)

isomer,energy
C=N/C(F)=C/C(=O)F,0
C=N/C(F)=C\C(=O)F,7
O=C(F)C1CN=C1F,14
O/C(F)=C1/CN=C1F,103

isomer,energy
N[SiH](N)N[SiH](O)CS,0
N[SiH](N)[Si](N)(O)CS,112
N[SiH](N)[SiH](O)NCS,186
NO[SiH](CS)[SiH](N)N,414
N[SiH](N)[SiH](CS)NO,465